Loss of hydrogen chloride, calculated (gas phase, electronic energies; closed-shell steps only; ±3 kJ/mol)

barrier in kJ/mol
C=CC(F)(S)Cl>>C=C=C(F)S.Cl  244
C[C@@H]([C@@H](C)Cl)[C@@H](N)C=O>>C=C[C@H](C)[C@@H](N)C=O.Cl  225
CN1CC(=O)[C@@H](Cl)[C@H](N)C1>>CN1CC(=O)C=C(N)C1.Cl  265
NN(CO)C(Cl)CO>>Cl.NN(/C=C\O)CO  112
S=C(Cl)CCOC1=CC1>>Cl.S=C=CCOC1=CC1  210
CNC1CCP(Cl)CS1>>CNC1CC=PCS1.Cl  269